Lowest calculated barriers found (gas phase, electronic energies; reactants and products apart; closed-shell steps only; from a machine-learned potential)

reaction, barrier, reaction energy (kcal/mol)
O=S(=O)(O)CCF>>C=CS(=O)(=O)O.F,64 ± 1,16 ± 1
O=S(=O)(O)CCF>>O=S(O)(O)=CCF,68 ± 1,46 ± 1
O=S(=O)(O)CCF>>O.O=S(=O)=CCF,69 ± 1,43 ± 1
O=S(=O)(O)CCF>>CCF.O=S(=O)=O,73 ± 1,25 ± 1
CCOC#CC#CONC>>C=C.CNOC#CC=C=O,33 ± 1,-8 ± 1
CB1CS1.CC1=NC/1=N/CF>>CB1SCC2(C)/C(=N\CF)N12,15 ± 1,-67 ± 1
CB1CS1.CC1=NC/1=N/CF>>CSB(C)CC1=NC/1=N/CF,34 ± 1,-29 ± 1
ClC1(Cl)N=C2CC(CO2)O1>>C=C(N=C(Cl)Cl)OCC=O,30 ± 1,-22 ± 1
ClC1(Cl)N=C2CC(CO2)O1>>ClC1=N[C@@]2(Cl)C[C@H](CO2)O1,34 ± 1,-50 ± 1
ClC1(Cl)N=C2CC(CO2)O1>>C=CCOC#N.O=C(Cl)Cl,43 ± 1,-18 ± 1
ClCN1COP2CN12>>ClN1COP2CN2C1,64 ± 1,7 ± 1
ClCN1COP2CN12>>ClCNCOP1=CN=1,65 ± 1,-9 ± 1
ClCN1COP2CN12>>ClC[NH+]1COP2[CH-]N12,66 ± 1,64 ± 1
ClCN1COP2CN12>>Cl/C=N\COP1CN1,72 ± 2,-10 ± 1
ClCN1COP2CN12>>Cl/C=N/COP1CN1,76 ± 1,-12 ± 1
C[C@@H]1C=C[C@]1(O)Br>>Br.CC1C=CC1=O,23 ± 1,6 ± 1
C[C@@H]1C=C[C@]1(O)Br>>C/C=C/C=C(/O)Br,34 ± 1,-10 ± 1
C[C@@H]1C=C[C@]1(O)Br>>CC/C=C\C(=O)Br,73 ± 1,-24 ± 1
C[C@@H]1C=C[C@]1(O)Br>>C=CC(C)C(=O)Br,73 ± 1,-23 ± 1
C[C@@H]1C=C[C@]1(O)Br>>C[C@@H]1C[C@H]2O[C@@]12Br,77 ± 1,13 ± 1
C=CCC(=O)C(O)SC>>C=CC[C@@]1(O)O[C@@H]1SC,51 ± 1,19 ± 1
C=CCC(=O)C(O)SC>>C=CCC(=O)C=O.CS,53 ± 1,21 ± 1
C=CCC(=O)C(O)SC>>CS[C@@]1(O)C(=O)C[C@H]1C,61 ± 2,0 ± 1
C=CCC(=O)C(O)SC>>CSC1OCCCC1=O,72 ± 1,-8 ± 1
C=CCC(=O)C(O)SC>>C=C/C=C(\O)C(O)SC,72 ± 1,9 ± 1
C=CCC(=O)C(O)SC>>CS[C@@H](O)[C@H]1C=CCO1,76 ± 2,6 ± 1
CC(C)/C(O)=C(/N)C=O>>CC(C)C1(O)OC=C1N,46 ± 1,30 ± 1
CC(C)/C(O)=C(/N)C=O>>CC(C)C(O)C(=N)C=O,64 ± 1,9 ± 1
CC(C)/C(O)=C(/N)C=O>>C[C@@H]1C[C@]1(O)/C(N)=C\O,70 ± 1,28 ± 1
CC(C)/C(O)=C(/N)C=O>>C[C@@H]1COC=C(N)[C@@H]1O,88 ± 2,10 ± 1
CC(C)/C(O)=C(/N)C=O>>CCC.NC(=C=O)C=O,94 ± 1,28 ± 1